Easiest reactions found, calculated (electronic energies, gas phase; reactants and products apart; ±0.5 kcal/mol)

reaction, barrier, reaction energy (kcal/mol)
COC(=O)O >> CO.O=C=O  44  1
COC(=O)O >> OC1(O)CO1  89  37
Brc1ccco1.Oc1ccccc1 >> O=C1C=CC=C[C@H]1[C@@H]1C=C(Br)OC1  39  11
Brc1ccco1.Oc1ccccc1 >> O=C1C=CC=C[C@H]1[C@@H]1C=CO[C@H]1Br  40  7
Brc1ccco1.Oc1ccccc1 >> O[C@@]12C=C[C@@H](C=C1)[C@]1(Br)OC=C[C@H]21  40  11
Brc1ccco1.Oc1ccccc1 >> O=C1C=CC=C[C@H]1[C@H]1C=CO[C@@H]1Br  40  6
Brc1ccco1.Oc1ccccc1 >> OC1=C[C@H]2C=C[C@@H]1[C@@H]1OC(Br)=C[C@H]21  41  13
Brc1ccco1.Oc1ccccc1 >> O=C1C=CC=C[C@H]1[C@@H]1CC=C(Br)O1  41  8
Brc1ccco1.Oc1ccccc1 >> OC1=C[C@H]2C=C[C@@H]1[C@@H]1C=C(Br)O[C@H]21  41  12
Brc1ccco1.Oc1ccccc1 >> BrC1=CC(Oc2ccccc2)CO1  48  1
Brc1ccco1.Oc1ccccc1 >> OC1(c2ccoc2Br)C=CCC=C1  64  11
OCCC1CO1.[CH2-][S+](C)C >> CSC.C[C@H](CO)[C@@H]1CO1  48  -54
N#CCC=O.[SiH4] >> N#CCCO[SiH3]  34  -44
N#CCC=O.[SiH4] >> O=CC/C=N/[SiH3]  52  -21
N#CCC=O.[SiH4] >> C=CO[SiH3].[C-]#[NH+]  54  -2
N#CCC=O.[SiH4] >> C=CO.[C-]#[N+][SiH3]  56  -1
O=CF >> F.[C-]#[O+]  52  2
O=C(O)CCOC(=O)O >> C=CC(=O)O.O=C(O)O  43  15
O=C(O)CCOC(=O)O >> O=C(O)CCO.O=C=O  44  -2
O=C(O)CCOC(=O)O >> O=C1CCOC(O)(O)O1  59  17
O=C(O)CCOC(=O)O >> CCOC(=O)O.O=C=O  77  -6
O=C(O)CCOC(=O)O >> O.O=C=CCOC(=O)O  82  37
CS(=O)c1ccco1.P >> CS(=O)C1(P)C=CCO1  43  -8
CS(=O)c1ccco1.P >> CS(=O)C1C=CC(P)O1  43  -9
CS(=O)c1ccco1.P >> C[S+](O)[C-]1OC=CC1P  57  19
O=CO.OCCc1ccco1 >> O=COC1(CCO)CC=CO1  34  1
O=CO.OCCc1ccco1 >> O=COC1C=C(CCO)OC1  38  2
O=CO.OCCc1ccco1 >> O=COC1CC=C(CCO)O1  38  -1
O=CO.OCCc1ccco1 >> O=CO[C@H]1C=CO[C@@H]1CCO  42  1
O=CO.OCCc1ccco1 >> O.O=COCCc1ccco1  47  -3